Substituent effects on [R]C=CC(Br)OC=C (loss of acetaldehyde), computed (gas phase, electronic energies; products apart; closed-shell steps only; lowest routes found; ±0.6 kcal/mol)

R = dimethylphosphino: C=COC(Br)/C=C/P(C)C → CC=O.CP(C)C=C=CBr

| R | barrier (kcal/mol) | reaction energy (kcal/mol) |
|---|---|---|
| H | 62 | +20 |
| carboxymethyl | 60 | +19 |
| dimethylphosphino | 62 | +18 |
| chloro | 61 | +23 |
| formyl | 60 | +19 |